Calculated barriers for different R in [R]C1CN1 with hydroxide (hydrogen transfer between molecules) (gas phase, no zero-point energy; relative to the pair in contact; products in contact; lowest routes found; ±0.4 kcal/mol)

R = fluoro: FC1CN1.[OH-] → F[C-]1CN1.O

barrier, reaction energy (kcal/mol)
ethynyl: 1.5, -2.4
fluoro: 4.0, 2.0
formyl: 5.3, -3.6
dimethylphosphino: 9.7, 8.3
propargyl: 12.1, 10.6
methylthio: 12.3, 11.2